Isomers by computed energy, kcal/mol (gas phase, no zero-point energy; best shapes found; ±0.6 kcal/mol)

O=C1CSCCC1NS < CCC(NS)C(=O)C=S < C=C(O)C(CC=S)NS
0.0, 21.5, 27.2

C=C(C[SiH2]F)C1(C)CN1 < C=C(C)C(=C)C(F)[SiH2]N < C/C(C=N)=C(/C)C(F)[SiH3] < C=C(CF)C1(C)CN1[SiH3] < C=C([C@@H](F)[SiH3])[C@@]1(C)CN1 < C[C@]1([C@]2(C)[SiH2][C@@H]2F)CN1
0.0, 20.8, 43.9, 47.1, 61.8, 75.2

C/C=C(\Cl)OC=O < C[C@@H]1O[C@H](Cl)C1=O < C[C@@H]1O[C@@]1(Cl)C=O < C[C@@H]1O[C@H]2O[C@]21Cl
0.0, 11.9, 18.9, 40.1

C=C(ON)C(=O)NC < C=C(ON)/C(C)=[NH+]/[O-] < C=C(NO)C(=C)ON < C=C(ON)C1(C)NO1
0.0, 51.8, 57.1, 60.7

CCC/C(N)=C/C=O < NC1(CC=O)CCC1 < NC1(/C=C\O)CCC1 < OCC1NC12CCC2
0.0, 19.8, 24.1, 42.9

NC(=O)N=C=CCC(=S)Cl < C#CN(SC(=C)Cl)C(N)=O < C#C/N=C(/N)OCC(=S)Cl
0.0, 27.5, 32.7

CC(=O)OC(N)N < C[C@@]1(O)N[C@@H](N)O1 < C=C(O)OC(N)N
0.0, 23.4, 28.2

C=C1CC(C(C)=O)=C(N)S1 < C=C1C/C(=C(\C)O)C(=N)S1 < C=C/C=C(/C(C)=O)C(N)=S < C=C1CC(C(=C)O)C(=N)S1 < C=C1C/C(=C(\C)[O-])C(=N)[SH+]1
0.0, 2.9, 10.9, 13.8, 60.3

C=C1N=NC/C1=C\S < SC1CC2=NNC=C21 < C1[C@@H]2N=NC[C@@]23S[C@@H]13 < S[C@@H]1CC2=NN=C[C@H]21 < S[C@@H]1CC2=NN=C[C@@H]21 < C1C2=NNC[C@@]23S[C@@H]13 < SC1CC2=C1CN=N2
0.0, 2.1, 13.6, 14.7, 16.0, 24.2, 26.9

C/N=C/[C@@H](C)[C@@](C)(N)OC < CN/C=C(\C)C(C)(N)OC < CN[C@H]1N[C@@](C)(OC)[C@@H]1C
0.0, 4.5, 8.5